Calculated start, saddle point and product (gas phase, no zero-point energy; from a machine-learned potential, ±0.6 kcal/mol)

O=C(Cl)C1CNOC1 → C=CC(=O)Cl.C=[NH+][O-] (retro-[3+2] cycloaddition)

Start (Å)
O 2.26 -0.45 0.03
C 1.53 0.28 -0.55
Cl 2.04 1.02 -2.09
C 0.11 0.63 -0.19
C -0.82 -0.47 -0.78
N -1.10 -1.37 0.33
O -1.23 -0.47 1.43
C -0.16 0.48 1.31
H -0.13 1.61 -0.58
H -1.76 -0.01 -1.10
H -0.38 -1.01 -1.61
H -0.26 -1.91 0.52
H 0.72 0.11 1.83
H -0.51 1.40 1.77

Saddle point (Å), 36.3 kcal/mol above the start
O 2.03 -0.62 0.06
C 1.48 0.31 -0.47
Cl 2.08 0.89 -2.07
C 0.31 1.01 -0.01
C -0.97 -0.75 -0.88
N -0.81 -1.38 0.26
O -1.14 -0.76 1.35
C -0.07 0.79 1.32
H -0.10 1.79 -0.61
H -1.79 -0.06 -0.95
H -0.52 -1.18 -1.77
H -0.04 -2.04 0.34
H 0.65 0.36 1.99
H -0.80 1.46 1.76

Product (Å), +26.2 kcal/mol from the start
O 1.96 -0.48 0.10
C 1.53 0.52 -0.39
Cl 2.02 0.97 -2.05
C 0.58 1.47 0.19
C -1.21 -1.28 -1.04
N -0.79 -1.58 0.15
O -1.35 -1.31 1.26
C 0.11 1.26 1.43
H 0.28 2.31 -0.41
H -2.15 -0.77 -1.14
H -0.60 -1.57 -1.87
H 0.12 -2.04 0.21
H 0.43 0.40 2.00
H -0.61 1.93 1.87

Changing bonds at start, saddle and product (Å; atoms numbered as listed): C4–C5 1.56, 2.35, 3.51; O7–C8 1.43, 1.88, 2.96